Calculated start, saddle point and product (gas phase, electronic energies; machine-learned potential, ±3 kJ/mol)

[N-]=[N+]=CCc1ccc(F)cc1 → FC1=C[C@@H]2N3N=CC[C@@]23C=C1

Reactant (Å):
C -2.5 -0.6 -0.3
C -1.7 0.5 0.4
N -1.9 -1.1 -1.4
N -1.4 -1.6 -2.3
C -0.2 0.3 0.3
C 0.6 1.3 -0.3
C 2.0 1.2 -0.4
C 2.5 0.0 0.2
F 3.9 -0.1 0.1
C 1.8 -1.0 0.8
C 0.4 -0.8 0.8
H -3.5 -0.9 -0.1
H -2.0 1.5 -0.0
H -2.0 0.5 1.4
H 0.1 2.2 -0.7
H 2.6 1.9 -0.8
H 2.2 -1.9 1.2
H -0.2 -1.6 1.3

Transition state (Å), 153 kJ/mol above it:
C 2.6 0.3 0.2
C 1.4 1.1 0.8
N 2.3 -0.6 -0.7
N 1.1 -0.9 -1.0
C 0.1 0.4 0.3
C -1.0 1.1 -0.2
C -2.1 0.5 -0.6
C -2.2 -0.9 -0.4
F -3.3 -1.5 -0.7
C -1.1 -1.7 0.0
C 0.1 -1.0 0.3
H 3.6 0.4 0.5
H 1.5 1.0 1.9
H 1.4 2.1 0.5
H -0.9 2.2 -0.3
H -3.0 1.0 -1.0
H -1.2 -2.7 0.2
H 0.8 -1.5 1.0

Product (Å), at 101 kJ/mol:
C 2.6 0.3 0.2
C 1.4 1.1 0.8
N 2.3 -0.6 -0.6
N 0.9 -0.6 -0.9
C 0.3 0.4 0.1
C -0.9 1.1 -0.3
C -2.1 0.4 -0.6
C -2.1 -1.0 -0.4
F -3.3 -1.5 -0.7
C -1.1 -1.7 0.1
C 0.2 -1.1 0.3
H 3.6 0.5 0.5
H 1.4 1.1 1.9
H 1.4 2.2 0.5
H -0.9 2.2 -0.4
H -3.0 0.9 -1.0
H -1.3 -2.8 0.3
H 0.8 -1.6 1.0

Bond lengths, start to saddle to product (Å; atoms in order): N4–C5 3.47, 2.16, 1.51; N4–C11 3.69, 1.67, 1.48


C=C/C(F)=C(\C)CCl → C=C(CCl)/C(F)=C\C ([1,5] hydrogen shift)

Reactant (Å):
C -2.4 0.3 0.7
C -1.9 -0.3 -0.4
C -0.5 -0.8 -0.6
F -0.4 -2.0 -1.2
C 0.7 -0.2 -0.2
C 0.7 1.2 0.4
C 2.0 -0.8 -0.5
Cl 2.8 -1.2 1.1
H -3.4 0.6 0.7
H -1.8 0.6 1.5
H -2.5 -0.6 -1.2
H -0.2 1.8 0.2
H 0.9 1.1 1.5
H 1.6 1.8 0.0
H 1.9 -1.7 -1.0
H 2.6 -0.2 -1.0

Transition state (Å), 162 kJ/mol above it:
C 1.9 -0.1 -1.0
C 1.2 -1.2 -0.6
C 0.1 -1.1 0.3
F -0.5 -2.2 0.7
C -0.6 0.1 0.4
C 0.0 1.3 0.0
C -2.1 0.1 0.6
Cl -2.5 0.6 2.3
H 2.5 -0.2 -2.0
H 2.5 0.5 -0.3
H 1.3 -2.2 -1.0
H 0.9 0.8 -1.0
H -0.6 2.1 -0.2
H 0.9 1.7 0.6
H -2.5 -0.9 0.5
H -2.6 0.7 -0.0

Product (Å), at 10 kJ/mol:
C 1.9 -0.2 -1.3
C 1.2 -1.2 -0.3
C 0.1 -0.9 0.4
F -0.4 -1.9 1.1
C -0.7 0.3 0.4
C -0.2 1.6 0.4
C -2.2 0.1 0.4
Cl -2.8 0.0 2.1
H 2.3 -0.8 -2.1
H 2.8 0.2 -0.8
H 1.6 -2.2 -0.2
H 1.3 0.6 -1.6
H -0.8 2.4 0.4
H 0.9 1.7 0.4
H -2.5 -0.8 -0.1
H -2.7 1.0 -0.0

Changing bonds at start, saddle and product (Å; atoms numbered as listed): C6–H12 1.09, 1.41, 2.65; C1–H12 2.65, 1.40, 1.09


CCC(=O)[C@H]1OC[C@H](N)CS1 → CC/C(O)=C/OCC(N)C=S

Reactant (Å):
C 3.8 0.8 -0.4
C 2.7 -0.2 -0.7
C 1.6 -0.1 0.3
O 1.7 0.5 1.3
C 0.3 -0.8 -0.1
O -0.4 -1.1 1.0
C -1.8 -1.3 0.8
C -2.5 0.1 0.7
N -3.7 -0.1 -0.1
C -1.5 1.1 0.1
S -0.6 0.3 -1.2
H 3.5 1.8 -0.6
H 4.7 0.6 -1.1
H 4.2 0.7 0.6
H 3.1 -1.3 -0.6
H 2.3 -0.2 -1.7
H 0.5 -1.7 -0.7
H -2.0 -1.9 -0.1
H -2.2 -1.8 1.7
H -2.8 0.5 1.7
H -4.3 0.8 -0.1
H -3.5 -0.3 -1.0
H -0.8 1.5 0.9
H -2.0 2.0 -0.3

Transition state (Å), 208 kJ/mol above it:
C 3.6 1.0 -0.2
C 2.7 -0.1 -0.7
C 1.4 -0.2 0.1
O 1.1 0.8 0.9
C 0.4 -1.2 -0.2
O -0.4 -1.4 0.9
C -1.9 -1.4 0.7
C -2.4 0.1 0.6
N -3.8 0.0 0.2
C -1.4 0.9 -0.2
S -0.6 0.1 -1.4
H 3.1 2.0 -0.3
H 4.5 1.0 -0.8
H 3.9 0.8 0.8
H 3.2 -1.1 -0.6
H 2.4 0.0 -1.8
H 0.6 -2.0 -0.8
H -2.1 -1.9 -0.2
H -2.3 -1.9 1.5
H -2.3 0.5 1.7
H -4.2 0.9 0.4
H -3.8 -0.1 -0.8
H 0.0 0.9 0.8
H -1.5 2.0 -0.2

Product (Å), at 98 kJ/mol:
C 3.9 0.2 0.4
C 2.6 0.3 -0.5
C 1.4 0.3 0.4
O 1.3 1.4 1.2
C 0.5 -0.7 0.4
O -0.6 -0.6 1.3
C -1.8 -1.1 0.7
C -2.6 0.1 0.0
N -3.8 -0.5 -0.4
C -1.7 0.7 -1.0
S -1.9 0.6 -2.6
H 3.9 1.1 1.1
H 4.8 0.3 -0.3
H 3.9 -0.7 0.9
H 2.6 -0.5 -1.2
H 2.6 1.2 -1.1
H 0.6 -1.6 -0.3
H -1.7 -1.9 0.0
H -2.4 -1.4 1.6
H -2.8 0.8 0.8
H -4.5 0.2 -0.7
H -3.7 -1.0 -1.3
H 0.5 1.2 1.7
H -0.9 1.3 -0.7

Bond lengths, start to saddle to product (Å; atoms in order): C5–S11 1.85, 2.05, 4.08; C10–H23 1.09, 1.73, 3.56; O4–H23 2.66, 1.05, 0.96